Easiest reactions found, calculated (gas phase, no zero-point energy; relative to separate molecules; products apart, ions in contact; closed-shell steps only; machine-learned potential)

**CC[C@@]1(Cl)SC(=O)[C@@H]2S[C@@H]21**
→ CCC(=S)C(C=C=O)SCl: energy change 129 ± 3 kJ/mol   barrier 190 ± 3 kJ/mol
→ C/C=C(\Cl)[C@H]1S[C@H]1C(O)=S: energy change 86 ± 3 kJ/mol   barrier 305 ± 3 kJ/mol
→ CC[C@@]1(Cl)SC(O)=C2S[C@@H]21: energy change 197 ± 3 kJ/mol   barrier 315 ± 3 kJ/mol  ([1,3] hydrogen shift)

**N/C=C/Cl.O/N=C/CSS**
→ N=C[C@@H](Cl)[C@H](CSS)NO: energy change -42 ± 3 kJ/mol   barrier 137 ± 3 kJ/mol  (addition)
→ N[C@@H](CCl)[C@@H](CSS)N=O: energy change -29 ± 3 kJ/mol   barrier 137 ± 3 kJ/mol  (addition)

**C=C(C)CCCl.C=CSCCC**
→ C=C(CCCl)CC(C)SCCC: energy change -94 ± 4 kJ/mol   barrier 150 ± 4 kJ/mol  (addition)

**FC1=NOCCP1**
→ OCCP1N=C1F: energy change -53 ± 2 kJ/mol   barrier 199 ± 9 kJ/mol
→ C1CPO1.N#CF: energy change 6 ± 2 kJ/mol   barrier 254 ± 2 kJ/mol
→ FPC1=NOCC1: energy change -98 ± 2 kJ/mol   barrier 291 ± 2 kJ/mol
→ N=C(F)PCC=O: energy change -149 ± 2 kJ/mol   barrier 312 ± 2 kJ/mol
→ C=CPC(F)N=O: energy change 114 ± 2 kJ/mol   barrier 343 ± 2 kJ/mol

**CCC1=CC(N)(Br)CC1**
→ CCC1=CC(=[NH2+])CC1.[Br-]: energy change -3 ± 3 kJ/mol   barrier 41 ± 3 kJ/mol  (dissociation)
→ Br.C/C=C1/C=C(N)CC1: energy change 76 ± 3 kJ/mol   barrier 81 ± 3 kJ/mol  (loss of hydrogen bromide)
→ CCC1=CCC(Br)=C1.N: energy change 84 ± 3 kJ/mol   barrier 270 ± 3 kJ/mol  (loss of ammonia)
→ Br.CCC1=CC(N)=CC1: energy change 84 ± 3 kJ/mol   barrier 305 ± 3 kJ/mol  (loss of hydrogen bromide)
→ CCC(=CC(=N)Br)CC: energy change 59 ± 3 kJ/mol   barrier 434 ± 3 kJ/mol

**C=COC(C)Br.ONCCCCl**
→ C[C@@H](Br)O[C@H](C)N(O)CCCCl: energy change -105 ± 4 kJ/mol   barrier 190 ± 4 kJ/mol  (addition)

**C=C(CO)CF.C=NOC(F)=S**
→ C=NOC(F)SC/C(=C\F)CO: energy change -66 ± 4 kJ/mol   barrier 140 ± 4 kJ/mol  (addition)
→ C=C(CF)COCNOC(F)=S: energy change -39 ± 4 kJ/mol   barrier 197 ± 4 kJ/mol  (addition)

**C/C=C1/C=CC(Cl)CC1**
→ CC(Cl)C1=CC=CCC1: energy change 6 ± 3 kJ/mol   barrier 197 ± 3 kJ/mol  ([1,5] shift of a group)
→ C/C=C1/C=CC=CC1.Cl: energy change 72 ± 3 kJ/mol   barrier 202 ± 3 kJ/mol  (loss of hydrogen chloride)
→ CCC1=CC=C(Cl)CC1: energy change 6 ± 3 kJ/mol   barrier 297 ± 3 kJ/mol  ([1,5] hydrogen shift)
→ C[C@@H]1C2=C[C@@H]1[C@H](Cl)CC2: energy change 250 ± 3 kJ/mol   barrier 320 ± 3 kJ/mol  (ring closure (ring of 4))
→ C=CC1=CCC(Cl)CC1: energy change 4 ± 3 kJ/mol   barrier 373 ± 3 kJ/mol  ([1,5] hydrogen shift)

**CB(C)CP(N)S**
→ CB(C)CP([NH3+])[S-]: energy change 52 ± 2 kJ/mol   barrier 124 ± 2 kJ/mol  ([1,3] hydrogen shift)

**C=COCOCN=O**
→ C=COC=O.C=NO: energy change -82 ± 2 kJ/mol   barrier 192 ± 2 kJ/mol
→ C=COCO/C=N/O: energy change -75 ± 2 kJ/mol   barrier 268 ± 2 kJ/mol  ([1,3] hydrogen shift)

**C=COC(N)PS**
→ CC=O.N/C=P\S: energy change -11 ± 2 kJ/mol   barrier 130 ± 2 kJ/mol  (loss of acetaldehyde)
→ C=COPC(N)S: energy change 5 ± 2 kJ/mol   barrier 141 ± 2 kJ/mol
→ CC=O.N=CPS: energy change 25 ± 2 kJ/mol   barrier 148 ± 2 kJ/mol  (loss of acetaldehyde)
→ C[C@@H]1O[C@H](N)PS1: energy change -83 ± 2 kJ/mol   barrier 165 ± 2 kJ/mol
→ C=CO.N/C=P\S: energy change 27 ± 2 kJ/mol   barrier 179 ± 2 kJ/mol
→ NC1OCCP1S: energy change -96 ± 2 kJ/mol   barrier 182 ± 2 kJ/mol
→ C=CO.N=CPS: energy change 64 ± 2 kJ/mol   barrier 190 ± 2 kJ/mol

**CNSN=C=O.OC1=NNC1**
→ CNS/N=C(/O)N1NCC1=O: energy change -75 ± 3 kJ/mol   barrier 15 ± 3 kJ/mol  (addition)
→ CNS/N=C(/O)N1NC=C1O: energy change 33 ± 3 kJ/mol   barrier 207 ± 3 kJ/mol  (addition)